Retro-[2+2] cycloaddition: 12 computed examples (gas phase, no zero-point energy; products apart; closed-shell steps only; machine-learned potential)

barrier, reaction energy in kcal/mol
CN1OC2(OCC2=O)S1 → CN=S.O=C1COC1=O: 21.7 ± 0.7, -26.6 ± 2.1
C[C@@H](O)[C@H]1O[C@H](C)N1C → C/N=C\C(C)O.CC=O: 40.8 ± 0.6, +6.3 ± 0.6
O=C1NNC1O → N=C=O.N=CO: 44.5 ± 0.5, -32.5 ± 0.4
B[C@@H]1C(=O)C[C@@H]1C → B/C=C\C.C=C=O: 45.7 ± 0.5, +21.5 ± 0.5
O=C1CC(O)(Cl)C1 → C=C(O)Cl.C=C=O: 48.4 ± 0.5, +25.0 ± 0.5
CC[C@@H](C)C[C@@]1(O)CCO1 → C=C(O)CC(C)CC.C=O: 53.0 ± 0.4, +15.4 ± 0.4
C=CC(=O)N1N[C@@H](N)[C@@H]1C → C=CC(=O)/N=C\C.N=CN: 54.4 ± 2.1, -10.9 ± 0.7
CSC(=O)C1(N)CCO1 → C=C.CSC(=O)C(N)=O: 55.4 ± 0.6, -8.1 ± 0.6
CCC#CC1COC1 → C=CC#CCC.C=O: 64.7 ± 0.3, +7.1 ± 0.3
C[C@@H]1[C@H](CC(=O)F)C[C@H]1O → C/C=C/O.C=CCC(=O)F: 67.7 ± 2.1, +21.8 ± 0.7
CO[C@@]12CC[C@@H]1O[C@@H]2Cl → C=C.COC1=COC1Cl: 69.8 ± 2.1, +34.1 ± 0.6
C[C@@H]1[C@H](CC(=O)F)C[C@H]1O → C/C=C\CC(=O)F.C=CO: 70.3 ± 2.1, +21.1 ± 0.7